Computed barriers and reaction energies (electronic energies, gas phase; products apart; closed-shell steps only; from a machine-learned potential)

CN(O)C(=[O:1])[C:2](C)(Cl)[CH2:3][NH2:4]>>CN(O)/C([OH:1])=[C:2](/C)Cl.[CH2:3]=[NH:4]
broken C2-C3, N4-H5; formed O1-H5
barrier 234 ± 3 kJ/mol; ΔE 188 ± 3 kJ/mol

CC(Cl)(C[NH2:3])[C:2](=O)[N:1](C)O>>CC1(Cl)C[NH:3][C:2]1=O.C[NH:1]O
broken N1-C2, N3-H4; formed N1-H4, C2-N3
barrier 240 ± 3 kJ/mol; ΔE 94 ± 3 kJ/mol

CN(O)[C:1](C(C)(Cl)C[NH2:3])=[O:2]>>CN(O)[C@@:1]1([OH:2])[C@](C)(Cl)C[NH:3]1
broken N3-H4; formed C1-N3, O2-H4
barrier 247 ± 3 kJ/mol; ΔE 82 ± 3 kJ/mol

CO[C@H:1]1[CH2:2][N:3](C)[C@@H:4]1C>>CO/[CH:1]=[CH:4]/C.C[N:3]=[CH2:2]
broken C1-C2, N3-C4
barrier 269 ± 9 kJ/mol; ΔE 60 ± 2 kJ/mol

CO[C@H]1[CH2:1][N:2](C)[C@@H:3]1C>>COC([CH3:1])/[C:3](C)=[N:2]/C
broken C1-N2, C3-H4; formed C1-H4
barrier 328 ± 9 kJ/mol; ΔE -59 ± 2 kJ/mol